Easiest reactions found, calculated (gas phase, electronic energies; products apart; closed-shell steps only)

CC1=C(CF)CNC1O

| product | barrier (kcal/mol) | reaction energy (kcal/mol) |
|---|---|---|
| C/C(C=O)=C(/CN)CF | 38.7 ± 0.6 | 9.8 ± 0.6 |
| CC1=C(CF)CN=C1.O | 47.2 ± 0.6 | 5.6 ± 0.6 |
| C[C@]12O[C@H]1NC[C@@H]2CF | 71.5 ± 0.7 | 10.4 ± 0.6 |
| C=C1CNC(O)=C1C.F | 78.8 ± 0.7 | 4.1 ± 0.6 |
| C/C=C(\CF)CNC=O | 80.4 ± 0.6 | -4.1 ± 0.6 |

---

C=C(F)C(=O)/C=C\C

| product | barrier (kcal/mol) | reaction energy (kcal/mol) |
|---|---|---|
| C=C/C=C(\O)C(=C)F | 30.6 ± 0.6 | 5.2 ± 0.6 |
| C=C[C@H]1C(=O)[C@]1(C)F | 59.4 ± 0.6 | 28.2 ± 0.6 |
| C=C[C@H]1C[C@H](F)C1=O | 67.2 ± 2.1 | 8.5 ± 0.6 |
| C=C(F)C(O)=C=CC | 71.8 ± 0.6 | 22.6 ± 0.6 |
| C#CC(=O)/C=C\C.F | 81.3 ± 0.6 | 28.8 ± 0.6 |

---

CCP(CC)/C(S)=C(\O)S

| product | barrier (kcal/mol) | reaction energy (kcal/mol) |
|---|---|---|
| CC[PH](CC)=C([S-])C(O)=[SH+] | 32.4 ± 0.7 | 6.9 ± 0.7 |
| CCP(CC)C(S)=C=S.O | 44.6 ± 0.7 | 18.5 ± 0.7 |
| CCP(CC)C(=S)C(O)=S.[H][H] | 51.3 ± 0.7 | 27.5 ± 0.7 |
| CCP(CC)C(S)=C=O.S | 55.1 ± 0.7 | 14.8 ± 0.7 |
| C=C.CC/P=C(\S)C(O)S | 63.4 ± 0.7 | 37.8 ± 0.7 |

---

C[C@H](CN)C[C@H]1CC[C@H](O)O1

| product | barrier (kcal/mol) | reaction energy (kcal/mol) |
|---|---|---|
| C[C@H](CN)C[C@H](O)CCC=O | 43.5 ± 0.8 | 7.0 ± 0.8 |

---

CC(=O)C(C)(C)C(C)(O)O

| product | barrier (kcal/mol) | reaction energy (kcal/mol) |
|---|---|---|
| CC(=O)O.CC(C)=C(C)O | 33.8 ± 0.4 | 11.5 ± 0.4 |
| CC(=O)C(C)(C)C(C)=O.O | 42.6 ± 0.4 | 9.9 ± 0.4 |
| C=C(O)O.CC(C)=C(C)O | 61.6 ± 0.4 | 38.5 ± 0.4 |
| C=C(O)C(C)(C)C(C)(O)O | 68.2 ± 0.4 | 13.6 ± 0.4 |
| C.CC(=O)C(C)(C)C(=O)O | 81.3 ± 0.5 | -0.6 ± 0.4 |
| C.CC1(O)OC(=O)C1(C)C | 82.6 ± 0.5 | 10.0 ± 0.4 |
| C=C=O.CC(C)C(C)(O)O | 84.2 ± 0.4 | 30.1 ± 0.4 |

---

CC#CNP(C)ON

| product | barrier (kcal/mol) | reaction energy (kcal/mol) |
|---|---|---|
| C=PON.CC=C=N | 50.8 ± 0.6 | 27.7 ± 0.6 |
| CC1[C]NP(ON)C1 | 53.8 ± 0.6 | 2.4 ± 0.6 |
| CC=C=N.CP1NO1 | 56.1 ± 0.6 | 21.4 ± 0.6 |
| CC1[C]NP(C)ON1 | 62.9 ± 2.1 | 7.9 ± 0.6 |